Calculated reactions, lowest barriers found (electronic energies, gas phase; products apart; closed-shell steps only; from a machine-learned potential, ±0.6 kcal/mol)

From C[C@H]1C(=O)N(O)[C@@H]1Cl
1. C[C@@H]1[C@@H](Cl)[C@]1(O)N=O; activation energy 47.0 kcal/mol; reaction energy 31.5 kcal/mol
2. CC1C(=O)[NH+]([O-])C1Cl; activation energy 60.1 kcal/mol; reaction energy 32.5 kcal/mol  ([1,2] hydrogen shift)
3. CC1C(=O)N=C1Cl.O; activation energy 76.0 kcal/mol; reaction energy -14.0 kcal/mol  (loss of water)
4. CC1=C(O)N(O)C1Cl; activation energy 89.4 kcal/mol; reaction energy 26.2 kcal/mol  ([1,3] hydrogen shift)

From CN/C(N)=C(\O)CO
1. C=C(O)C(=N)NC.O; activation energy 32.4 kcal/mol; reaction energy -7.4 kcal/mol  (loss of water)

From CC1CCNCOC1=S
1. CC(C=S)CCNC=O; activation energy 55.3 kcal/mol; reaction energy -5.0 kcal/mol
2. CC(=C=S)CCNCO; activation energy 76.8 kcal/mol; reaction energy 23.4 kcal/mol
3. C=CC(C)C(=S)OCN; activation energy 81.2 kcal/mol; reaction energy 10.6 kcal/mol
4. C=NCOC(=S)C(C)C; activation energy 108.0 kcal/mol; reaction energy 11.6 kcal/mol

From C=C(C#N)C(=O)Br
1. N#CC(=C=O)CBr; activation energy 40.2 kcal/mol; reaction energy 7.9 kcal/mol  ([1,3] shift of a group)
2. N#CC1=C(Br)OC1; activation energy 55.3 kcal/mol; reaction energy 30.1 kcal/mol  (ring closure (ring of 4))
3. C=C=C=NC(=O)Br; activation energy 95.9 kcal/mol; reaction energy 40.0 kcal/mol  ([1,3] shift of a group)